Calculated start, saddle point and product (electronic energies, gas phase; from a machine-learned potential, ±5 kJ/mol)

C=C(CCCl)ON → N.O=C1CC1CCl (loss of ammonia)

Start (Å)
C -1.084 -1.169 1.307
C -0.226 -0.425 0.614
C -0.142 -0.380 -0.879
C -0.372 1.006 -1.450
Cl -2.023 1.596 -1.108
O 0.572 0.447 1.327
N 1.898 0.511 0.764
H -1.818 -1.770 0.794
H -1.078 -1.153 2.387
H 0.849 -0.700 -1.201
H -0.875 -1.076 -1.284
H -0.265 1.000 -2.530
H 0.313 1.730 -1.023
H 2.456 -0.047 1.405
H 2.160 1.475 0.944

Saddle point (Å), 182 kJ/mol above the start
C -1.053 -1.028 1.723
C -0.306 -0.008 1.048
C -0.303 -0.055 -0.446
C -0.431 1.285 -1.110
Cl -2.130 1.854 -1.032
O 0.304 0.869 1.658
N 2.223 -0.413 -0.858
H -1.529 -1.829 1.178
H -1.183 -0.957 2.793
H 0.871 -0.374 -0.753
H -0.937 -0.821 -0.882
H -0.161 1.243 -2.160
H 0.171 2.025 -0.593
H 2.391 -1.173 -0.192
H 2.437 0.425 -0.309

Product (Å), -66 kJ/mol from the start
C -1.299 -0.233 1.662
C 0.130 -0.237 1.347
C -0.773 -0.347 0.191
C -0.925 0.830 -0.718
Cl -2.610 0.954 -1.315
O 1.260 -0.153 1.735
N 2.240 -0.023 -1.297
H -1.744 -1.117 2.097
H -1.764 0.704 1.942
H 2.387 -0.960 -1.647
H -0.882 -1.320 -0.270
H -0.269 0.744 -1.576
H -0.711 1.761 -0.198
H 3.036 0.523 -1.601
H 2.289 -0.080 -0.285

Bond lengths, start to saddle to product (Å; atoms in order): C3-H10 1.09, 1.25, 3.71; O6-N7 1.44, 3.41, 3.19; C1-C3 2.51, 2.49, 1.57; N7-H10 2.54, 1.36, 1.01